Calculated relative energies of isomers, kcal/mol (gas phase, electronic energies; best shapes found; from a machine-learned potential, ±0.5 kcal/mol)

O=C1SC(Cl)C=C1F  0.0
O=C1S[C@@H]2[C@@H](Cl)[C@]12F  30.9
O=C=C(F)C(Cl)C=S  44.4

---

N=CCC(O)CCl  0.0
N/C=C/C(O)CCl  1.4
NC(O)/C=C/CCl  3.1